[R]CC#N with hydrogen sulfide (addition): calculated barriers for 16 substituents R (electronic energies, gas phase; relative to separate molecules; lowest routes found; from a machine-learned potential)

R = carboxy: N#CCC(=O)O.S → N=C(S)CC(=O)O

| R | barrier (eV) | reaction energy (eV) |
|---|---|---|
| ethyl | 2.08 ± 0.02 | -0.20 ± 0.02 |
| phenoxy | 2.13 ± 0.03 | -0.42 ± 0.03 |
| 4-(trifluoromethyl)phenyl | 2.15 ± 0.04 | -0.32 ± 0.04 |
| dimethylamino | 2.11 ± 0.02 | -0.29 ± 0.02 |
| propynyl | 2.15 ± 0.02 | -0.39 ± 0.02 |
| tert-butyl | 2.14 ± 0.03 | -0.12 ± 0.02 |
| methoxymethyl | 2.08 ± 0.02 | -0.23 ± 0.02 |
| 4-pyridyl | 2.14 ± 0.03 | -0.31 ± 0.03 |
| 4-fluorophenyl | 2.11 ± 0.03 | -0.31 ± 0.03 |
| H | 2.18 ± 0.01 | -0.20 ± 0.01 |
| carboxy | 2.16 ± 0.02 | -0.38 ± 0.02 |
| methyl | 2.10 ± 0.02 | -0.20 ± 0.02 |
| bromo | 2.11 ± 0.02 | -0.42 ± 0.02 |
| formyl | 2.22 ± 0.02 | -0.34 ± 0.02 |
| isopropyl | 2.09 ± 0.02 | -0.19 ± 0.02 |
| hydroxymethyl | 1.98 ± 0.02 | -0.35 ± 0.02 |